Calculated reactions and barriers (gas phase, electronic energies; reactants and products apart; closed-shell steps only)

reactant: C1PCC1[CH:2]([CH3:1])[F:3]
product: C1PCC1[CH:2]=[CH2:1].[FH:3]
bonds: broken C1–H4, C2–F3; formed F3–H4
barrier: 61.5 ± 0.5 kcal/mol
reaction energy: 17.6 ± 0.5 kcal/mol

reactant: C[CH:1]([F:2])[CH:3]1CPC1
product: C[CH:1]=[C:3]1CPC1.[FH:2]
bonds: broken C1–F2, C3–H4; formed F2–H4
barrier: 62.6 ± 0.5 kcal/mol
reaction energy: 15.1 ± 0.5 kcal/mol

reactant: CC(F)[CH:1]1[CH2:2][PH:3][CH2:4]1
product: CC(F)[CH:1]=[CH2:4].[CH2:2]=[PH:3]
bonds: broken C1–C2, P3–C4
barrier: 63.3 ± 2.1 kcal/mol
reaction energy: 33.1 ± 0.5 kcal/mol

reactant: CC(F)[CH:1]1C[PH:3][CH2:2]1
product: C[C@@H](F)[C@H:1]1C[P:3]1[CH3:2]
bonds: broken C1–C2, P3–H4; formed C1–P3, C2–H4
barrier: 100.4 ± 2.1 kcal/mol
reaction energy: -1.7 ± 0.5 kcal/mol

reactant: CN1NC1[CH:3]=[O:4].ClCO[CH2:2]C=[CH2:1]
product: CN1N[C@H]1[C@@H:3]([CH2:1]/C=[CH:2]\OCCl)[OH:4]
bonds: broken C2–H5; formed C1–C3, H5–O4
barrier: 37.4 ± 0.8 kcal/mol
reaction energy: -19.1 ± 0.8 kcal/mol

reactant: CPC(C(=S)/C(P)=[N:2]/C)=[CH2:1]
product: CPC1=C([S-])C(P)=[N+:2](C)[CH2:1]1
bonds: formed C1–N2
barrier: 18.7 ± 0.8 kcal/mol
reaction energy: -12.5 ± 0.7 kcal/mol

reactant: C=C(PC)[C:1](/C(=N/C)[PH2:3])=[S:2]
product: C=C(PC)[C:1]1([SH:2])/C(=N/C)[PH:3]1
bonds: broken P3–H4; formed C1–P3, S2–H4
barrier: 35.3 ± 2.1 kcal/mol
reaction energy: 7.6 ± 0.7 kcal/mol

reactant: C=[C:1](C(=[S:3])/[C:4](P)=[N:5]/C)[PH:2]C
product: C=[C:1]=C1[S:3][C:4]1(P)[N:5](C)[PH:2]C
bonds: broken C1–P2; formed P2–N5, S3–C4
barrier: 43.5 ± 0.8 kcal/mol
reaction energy: 21.5 ± 0.7 kcal/mol

reactant: CP[C:2](C(=S)/C([PH2:3])=[N:4]/C)=[CH2:1]
product: CP[CH:2]1C(=S)C(=[PH:3])[N:4](C)[CH2:1]1
bonds: broken P3–H5; formed C1–N4, C2–H5
barrier: 52.2 ± 2.1 kcal/mol
reaction energy: -23.9 ± 0.7 kcal/mol

reactant: FC/[CH:4]=C/[NH2:3].S=CC(S)[CH:2]=[CH2:1]
product: FC[C@@H:4](C=[NH:3])[CH2:1][CH2:2][C@@H](S)C=S
bonds: broken N3–H5; formed C1–C4, C2–H5
barrier: 36.4 ± 0.8 kcal/mol
reaction energy: -24.6 ± 0.8 kcal/mol

reactant: FC/[CH:4]=C/[NH2:3].S=CC(S)[CH:2]=[CH2:1]
product: FC[C@H:4](C=[NH:3])[CH2:1][CH2:2][C@@H](S)C=S
bonds: broken N3–H5; formed C1–C4, C2–H5
barrier: 37.8 ± 0.8 kcal/mol
reaction energy: -24.6 ± 0.8 kcal/mol

reactant: FC/[CH:4]=C/[NH2:3].S=CC(S)[CH:2]=[CH2:1]
product: FC[C@H:4](C=[NH:3])[C@@H:2]([C@@H](S)C=S)[CH3:1]
bonds: broken N3–H5; formed C1–H5, C2–C4
barrier: 41.0 ± 0.8 kcal/mol
reaction energy: -26.5 ± 0.8 kcal/mol

reactant: C=[C:1]=C[C@@H:2]([C@@H](C)CN)[CH2:3][NH2:4]
product: C=[CH:1]/C=[CH:2]/C(C)CN.[CH2:3]=[NH:4]
bonds: broken C2–C3, N4–H5; formed C1–H5
barrier: 47.6 ± 0.7 kcal/mol
reaction energy: 6.6 ± 0.7 kcal/mol

reactant: CC[C:1](C)([NH2:2])/[N:3]=C/N(C)C
product: CC[C:1](C)=[NH:2].CN(C)C=[NH:3]
bonds: broken C1–N3, N2–H4; formed N3–H4
barrier: 57.1 ± 0.7 kcal/mol
reaction energy: 14.1 ± 0.7 kcal/mol

reactant: CC[C:1](C)(N)/[N:2]=[CH:3]/N(C)C
product: CC[CH:1](C)N.CN(C)[C:3]#[N:2]
bonds: broken C1–N2, C3–H4; formed C1–H4
barrier: 77.8 ± 2.1 kcal/mol
reaction energy: 16.6 ± 0.7 kcal/mol

reactant: CC[C:1](/N=C/N(C)C)([CH3:2])[NH2:3]
product: CC[C:1](/N=C/N(C)C)=[NH:3].[CH4:2]
bonds: broken C1–C2, N3–H4; formed C2–H4
barrier: 93.1 ± 2.1 kcal/mol
reaction energy: 7.8 ± 0.7 kcal/mol

reactant: CN(C)/C=N/[C:2](C)([CH2:1]C)[NH2:3]
product: CN(C)/C=N/[C:2](C)=[NH:3].C[CH3:1]
bonds: broken C1–C2, N3–H4; formed C1–H4
barrier: 94.1 ± 2.1 kcal/mol
reaction energy: 9.7 ± 0.7 kcal/mol

reactant: C[C@@H]1C[O:1][C@:2]1(N=O)C(Cl)=[C:3]=O
product: CC1C[O:1][C:3](=O)C(Cl)=[C:2]1N=O
bonds: broken O1–C2; formed O1–C3
barrier: 33.2 ± 0.8 kcal/mol
reaction energy: -43.7 ± 0.8 kcal/mol

reactant: C1=[CH:2][BH:1]CN1.CN(C)C(S)[SH:3]
product: CN(C)C(S)[S:3][BH-:1]1C[NH+]=C[CH2:2]1
bonds: broken S3–H4; formed B1–S3, C2–H4
barrier: 21.2 ± 0.8 kcal/mol
reaction energy: -13.4 ± 0.8 kcal/mol

reactant: B1CN[CH:2]=[CH:1]1.CN(C)C(S)[SH:3]
product: CN(C)[C@@H](S)[S:3][C@H:2]1NCB[CH2:1]1
bonds: broken S3–H4; formed C1–H4, C2–S3
barrier: 34.3 ± 0.8 kcal/mol
reaction energy: -3.2 ± 0.8 kcal/mol

reactant: B1CN[CH:2]=[CH:1]1.C[N:4](C(S)S)[CH3:3]
product: C[N:4](C(S)S)[C@@H:2]1NCB[C@@H:1]1[CH3:3]
bonds: broken C3–N4; formed C1–C3, C2–N4
barrier: 83.5 ± 0.8 kcal/mol
reaction energy: -4.8 ± 0.8 kcal/mol